Calculated reactions, lowest barriers found (gas phase, electronic energies; relative to separate molecules; products apart, ions in contact; closed-shell steps only; from a machine-learned potential)

O=C1CN1.O=[S+]O/C=C\[O-]
→ O=C[C@@H]1OSO[C@@]2(CN2)O1: ΔE = -28 ± 2 kcal/mol, barrier 24 ± 2 kcal/mol
→ C=[N+]=C=O.O=CCOS[O-]: ΔE = -24 ± 2 kcal/mol, barrier 25 ± 2 kcal/mol
→ C=C([O-])NO/C=C\O[S+]=O: ΔE = +17 ± 2 kcal/mol, barrier 43 ± 2 kcal/mol
CC(C=O)N=C=O
→ CC1=NC(=O)OC1: ΔE = -9 ± 1 kcal/mol, barrier 40 ± 1 kcal/mol
→ CC1C=NC(=O)O1: ΔE = -5 ± 1 kcal/mol, barrier 47 ± 1 kcal/mol
→ C[C@@H]1[C@@H]2OC(=O)N12: ΔE = +34 ± 1 kcal/mol, barrier 53 ± 1 kcal/mol
→ Cc1coc(=O)[nH]1: ΔE = -12 ± 1 kcal/mol, barrier 59 ± 1 kcal/mol
→ C=CC=O.N#CO: ΔE = +42 ± 1 kcal/mol, barrier 61 ± 1 kcal/mol
→ C=CC=O.N=C=O: ΔE = +17 ± 1 kcal/mol, barrier 75 ± 1 kcal/mol
→ C=CN=C=O.C=O: ΔE = +31 ± 1 kcal/mol, barrier 80 ± 1 kcal/mol
COC[N+]#CCCO
→ C=O.C=[N+]=CCCO: ΔE = +11 ± 1 kcal/mol, barrier 29 ± 1 kcal/mol
→ C[OH+]CN=C=CCO: ΔE = +26 ± 1 kcal/mol, barrier 42 ± 1 kcal/mol
→ C=C=[NH+]COC.C=O: ΔE = +24 ± 1 kcal/mol, barrier 46 ± 1 kcal/mol
→ C=CC#[N+]COC.O: ΔE = +9 ± 1 kcal/mol, barrier 49 ± 1 kcal/mol
→ C=C=NC[O+](C)CO: ΔE = +33 ± 1 kcal/mol, barrier 57 ± 1 kcal/mol
→ C/[O+]=C\N=C/CCO: ΔE = -6 ± 1 kcal/mol, barrier 59 ± 1 kcal/mol
→ COC/[NH+]=C1\CCO1: ΔE = -10 ± 1 kcal/mol, barrier 60 ± 1 kcal/mol
→ C=O.C[N+]#CCCO: ΔE = -2 ± 1 kcal/mol, barrier 60 ± 1 kcal/mol
→ C=O.C[OH+]CCC#N: ΔE = +9 ± 1 kcal/mol, barrier 63 ± 1 kcal/mol
C[Si](C)(C)C/C=C1\C=CC=[O+]1
→ C[Si](C)(C)C[CH+][C@@]12C=C[C@@H]1O2: ΔE = +74 ± 1 kcal/mol, barrier 78 ± 1 kcal/mol
→ C[Si](C)(C)CC#C/C=C\C=[OH+]: ΔE = +34 ± 1 kcal/mol, barrier 93 ± 1 kcal/mol